Lowest calculated barriers found (gas phase, electronic energies; reactants and products apart; machine-learned potential)

{
  "reactant": "S=C1CCCN1",
  "reactions_kj_mol": [
    {
      "product": "SC1=NCCC1",
      "barrier": 170,
      "reaction_energy": 44,
      "error": 2,
      "type": "[1,3] hydrogen shift"
    },
    {
      "product": "SC1=CCCN1",
      "barrier": 273,
      "reaction_energy": 85,
      "error": 2,
      "type": "[1,3] hydrogen shift"
    },
    {
      "product": "N=CCCC=S",
      "barrier": 365,
      "reaction_energy": 124,
      "error": 2
    },
    {
      "product": "S[C@]12C[C@H]1CN2",
      "barrier": 428,
      "reaction_energy": 219,
      "error": 2
    },
    {
      "product": "C=NC(=S)CC",
      "barrier": 478,
      "reaction_energy": 113,
      "error": 2
    }
  ]
}

{
  "reactant": "CC[C@H](C=S)[C@H](C)N",
  "reactions_kj_mol": [
    {
      "product": "CC/C=C/S.CC=N",
      "barrier": 132,
      "reaction_energy": 81,
      "error": 2
    },
    {
      "product": "C=C(N)C(CC)CS",
      "barrier": 180,
      "reaction_energy": -13,
      "error": 2
    },
    {
      "product": "CC/C(=C/S)C(C)N",
      "barrier": 257,
      "reaction_energy": 1,
      "error": 2,
      "type": "[1,3] hydrogen shift"
    },
    {
      "product": "C=CC(C=S)CC.N",
      "barrier": 294,
      "reaction_energy": 72,
      "error": 2,
      "type": "loss of ammonia"
    }
  ]
}

{
  "reactant": "C=C1CC1=N.N/N=C(\\O)S",
  "reactions_kj_mol": [
    {
      "product": "CC1(N(N)C(O)=S)CC1=N",
      "barrier": 86,
      "reaction_energy": -174,
      "error": 3,
      "type": "addition"
    },
    {
      "product": "C=C1C[C@]1(N)[C@@](O)(S)N=N",
      "barrier": 101,
      "reaction_energy": -87,
      "error": 3,
      "type": "addition"
    },
    {
      "product": "CC1(N(N)C(=O)S)CC1=N",
      "barrier": 120,
      "reaction_energy": -186,
      "error": 3,
      "type": "addition"
    },
    {
      "product": "CC1=C(NS/C(O)=N/N)C1",
      "barrier": 168,
      "reaction_energy": -48,
      "error": 4,
      "type": "addition"
    },
    {
      "product": "N=C1CC1CS/C(O)=N/N",
      "barrier": 184,
      "reaction_energy": -141,
      "error": 3,
      "type": "addition"
    },
    {
      "product": "C=C1C/C1=N/C(O)(S)NN",
      "barrier": 186,
      "reaction_energy": -32,
      "error": 3,
      "type": "addition"
    }
  ]
}

{
  "reactant": "CO/C(F)=C/F.COC(O)CBr",
  "reactions_kj_mol": [
    {
      "product": "CO[C@H](CBr)O[C@@](F)(CF)OC",
      "barrier": 163,
      "reaction_energy": -136,
      "error": 4,
      "type": "addition"
    },
    {
      "product": "CO[C@H](CBr)O[C@H](F)[C@@H](F)OC",
      "barrier": 259,
      "reaction_energy": -125,
      "error": 4,
      "type": "addition"
    },
    {
      "product": "CO[C@](C)(F)[C@@H](F)O[C@H](O)CBr",
      "barrier": 357,
      "reaction_energy": -195,
      "error": 4
    }
  ]
}